Calculated reactions (electronic energies, gas phase; reactants and products apart; ±2 kJ/mol)

O=[C:1]1C=C(F)[O:2][C:3]1=O → O=[C:1]=CC(F)=[O:2].[O+]#[C-:3] (retro-[4+1] cycloaddition): broken C1-C3, O2-C3; barrier 60 kJ/mol   ΔE = -9 kJ/mol

O=C1OC(F)=[CH:2]C1=[O:1] → O=C1OC(F)=[C:2]=C1[OH:1] ([1,3] hydrogen shift): broken C2-H3; formed O1-H3; barrier 342 kJ/mol   ΔE = 215 kJ/mol


C=[PH:3].CS[CH:1]=[C:2]=O → C=[P:3][CH:1](SC)[CH:2]=O (addition): broken P3-H4; formed C1-P3, C2-H4; barrier 109 kJ/mol   ΔE = -111 kJ/mol

C=[PH:3].CS[CH:1]=[C:2]=O → C=[P:3][C:2](=O)[CH2:1]SC (addition): broken P3-H4; formed C1-H4, C2-P3; barrier 134 kJ/mol   ΔE = -121 kJ/mol

CS[CH:1]=C=[O:2].[CH2:3]=[PH:4] → CS[C:1]#C[O:2][CH2:3][PH2:4] (addition): broken C1-H5; formed O2-C3, H5-P4; barrier 164 kJ/mol   ΔE = 69 kJ/mol

C=[PH:3].CSC=[C:1]=[O:2] → C=[P:3][O:2]/[CH:1]=C\SC (addition): broken P3-H4; formed C1-H4, O2-P3; barrier 165 kJ/mol   ΔE = -118 kJ/mol


O=[C:2]=[CH:1]CCO.c1ccc([NH2:3])cc1 → O=[C:2]([CH2:1]CCO)[NH:3]c1ccccc1 (addition): broken N3-H4; formed C1-H4, C2-N3; barrier 163 kJ/mol   ΔE = -161 kJ/mol